Loss of methanol, calculated (gas phase, electronic energies; closed-shell steps only)

barrier in kcal/mol
COC(C)(P)CSC>>CO.CS/C=C(\C)P  65.6 ± 0.6
CO[C@H](S)[C@H](C)ON>>CC(C=S)ON.CO  41.2 ± 0.6
COC(C)(C#CO)CO>>CC(=C=C=O)CO.CO  48.9 ± 0.4
COC1=CN[C@H](C)C[C@H]1N>>CC1CC(N)=C=CN1.CO  92.3 ± 0.7
COC1C=C(C)C1>>C=C1C=CC1.CO  76.6 ± 0.3
CO[C@H](S)[C@H](C)ON>>C/C(=C/S)ON.CO  72.8 ± 0.6
COP1NN=CCO1>>C1=NN=POC1.CO  56.3 ± 0.6
CO[C@H]1/C(=C(\C)Br)C[C@@H]1C>>CC1=C/C(=C(\C)Br)C1.CO  74.4 ± 0.7
COC(C)(P)CSC>>C=C(P)CSC.CO  65.5 ± 0.6
CON(C)C=N>>C=NC=N.CO  62.5 ± 0.5
CC[C@H]1CC[C@]1(C)CO>>CCC1CC=C1C.CO  90.0 ± 2.0
COC1(C)ONCN1O>>CC1=[N+]([O-])CNO1.CO  33.4 ± 0.6